Computed reactions and their energies (gas phase, no zero-point energy; reactants and products apart; from a machine-learned potential, ±0.6 kcal/mol)

From CSC(=O)C[SiH3].Cl

| product | reaction energy (kcal/mol) |
|---|---|
| CSC(O)(Cl)C[SiH3] | +5.3 |
| CS.O=C(Cl)C[SiH3] | +7.8 |
| CSC(=O)C[SiH2]Cl.[H][H] | -19.1 |


From CSC(=O)CN(C)C.Cl

| product | reaction energy (kcal/mol) |
|---|---|
| CSC(O)(Cl)CN(C)C | +0.9 |
| CN(C)CC=O.CSCl | +22.8 |


From C=CCC(=O)SC.Cl

| product | reaction energy (kcal/mol) |
|---|---|
| C=CCC(O)(Cl)SC | +2.6 |
| C=CCC(=O)Cl.CS | +7.7 |
| CSC(=O)CC(C)Cl | -21.7 |
| CSC(=O)CCCCl | -20.3 |


From C#N.CSC(=O)CCC#N

| product | reaction energy (kcal/mol) |
|---|---|
| CS/C(=C/CC#N)OC=N | +13.3 |
| CSC(=O)CC=C=NC=N | +19.6 |
| C=NN=C=CCC(=O)SC | +43.5 |
| CSC12CCC(=NC=N1)O2 | +32.6 |


From C#N.C=CCC(=O)SC

| product | reaction energy (kcal/mol) |
|---|---|
| CSC(=O)/C=C/CC=N | -11.2 |
| C=C/C=C(\OC=N)SC | +7.7 |
| C=CC/C=N\C(=O)SC | -8.2 |
| CSC(=O)C/C=C/C=N | -12.4 |
| C=CC(C=N)C(=O)SC | -7.8 |


From C#N.CSC(=O)CS(C)=O

| product | reaction energy (kcal/mol) |
|---|---|
| CS/C(=C/S(C)=O)OC=N | +14.6 |
| CS/C([O-])=C\[S+](C)OC=N | +8.4 |
| [CH2-][S+](CC(=O)SC)OC=N | +16.0 |


From C#N.CSC(=O)CC(N)=O

| product | reaction energy (kcal/mol) |
|---|---|
| CSC(=O)CC(=N)OC=N | +9.8 |
| CS/C(=C/C(N)=O)OC=N | +13.6 |


From C#N.CSC(=O)CB(O)O

| product | reaction energy (kcal/mol) |
|---|---|
| C/[S+]=C(\C=[B-](O)O)OC=N | +5.4 |
| CSC(=O)C/C=N\B(O)O | -21.2 |
| CSC(=O)CB(O)OC=N | -12.6 |